Lowest calculated barriers found (gas phase, no zero-point energy; reactants and products apart; closed-shell steps only)

reaction, barrier, reaction energy (kJ/mol)
CCN(C)C(C)=N >> CC#N.CCNC  256 ± 2  51 ± 2
CCN(C)C(C)=N >> C/N=C(\C)N.C=C  258 ± 2  93 ± 2
CCN(C)C(C)=N >> C=C(N)N(C)CC  260 ± 2  41 ± 2
CCN(C)C(C)=N >> C/N=C(/C)N.C=C  275 ± 2  87 ± 2
CCN(C)C(C)=N >> C=C([NH-])[NH+](C)CC  321 ± 2  183 ± 2
CCN(C)C(C)=N >> C=C.CNC(C)=N  334 ± 2  83 ± 2
CCN(C)C(C)=N >> C.CCN(C)C#N  441 ± 2  64 ± 2
C=CC(C)N=O >> C=C/C(C)=[NH+]\[O-]  184 ± 2  -49 ± 2
C=CC(C)N=O >> CC1=NOCC1  232 ± 2  -124 ± 2
C=CC(C)N=O >> C#C.C/C=N/O  248 ± 2  96 ± 2
C=CC(C)N=O >> C#C.C/C=N\O  257 ± 2  96 ± 2
C=CC(C)N=O >> C=C/C(C)=N/O  263 ± 2  -89 ± 2
C=CC(C)N=O >> C=C/C(C)=N\O  269 ± 2  -87 ± 2
CBCCN >> C[BH-]1CC[NH2+]1  22 ± 1  -33 ± 1
CBCCN >> C[BH2-]CC=[NH2+]  84 ± 1  71 ± 1
CBCCN >> C=CBC.N  193 ± 1  46 ± 1
C/C=N\C=C\CC >> C=C/N=C\CCC  175 ± 2  11 ± 2
CC(C)OCN=C=O >> C=NC=O.CC(C)=O  226 ± 2  95 ± 2
CC(C)OCN=C=O >> CC(C)O/C=N/C=O  264 ± 2  13 ± 2
CC(C)OCN=C=O >> C=CC.O=C=NCO  278 ± 2  80 ± 2
CC(C)OCN=C=O >> CC1(C)OCN=C1O  338 ± 2  -15 ± 2
CC(C)OCN=C=O >> CCC.O=C=NC=O  381 ± 9  6 ± 2
CC(C)OCN=C=O >> CC1CC(=O)NCO1  384 ± 2  -49 ± 2
N=CCC1C=C1.P[C@@H]1C[C@@H]1Cl >> N[C@H](CC1C=C1)P[C@@H]1C[C@@H]1Cl  151 ± 3  -87 ± 3
N=CCC1C=C1.P[C@@H]1C[C@@H]1Cl >> N[C@@H](CC1C=C1)P[C@@H]1C[C@@H]1Cl  170 ± 3  -86 ± 3
OB(O)BCOC(F)(F)F >> OB1OB1COC(F)(F)F.[H][H]  229 ± 3  85 ± 3
OB(O)BCOC(F)(F)F >> CB(OC(F)(F)F)B(O)O  252 ± 3  -209 ± 3
OB(O)BCOC(F)(F)F >> O=C(F)F.OB(O)BCF  261 ± 3  55 ± 3
OB(O)BCOC(F)(F)F >> COC(F)(F)F.OB1BO1  268 ± 3  67 ± 3
OB(O)BCOC(F)(F)F >> BCOC(F)(F)F.O=BO  272 ± 3  78 ± 3
OB(O)BCOC(F)(F)F >> OB(O)CBOC(F)(F)F  276 ± 3  -252 ± 3
OB(O)BCOC(F)(F)F >> OBCOB(O)C(F)(F)F  423 ± 3  -174 ± 3
CCC(=O)C#[PH2].N[C@H]1[C@@H]2C[C@H]1S2 >> CC/C(O)=C(\P)N[C@H]1[C@@H]2C[C@H]1S2  -5 ± 4  -250 ± 4